Computed reactions, easiest found (electronic energies, gas phase; products apart; closed-shell steps only)

Start: CC1=C(O)CC1(C)NO
* C=C(O)/C(C)=C(\C)NO, barrier 34.5 ± 0.6 kcal/mol   ΔE -2.7 ± 0.7 kcal/mol
* C=C(O)/C(C)=C(/C)NO, barrier 40.4 ± 0.6 kcal/mol   ΔE -3.4 ± 0.6 kcal/mol
* C[C@@]12C[C@@H](O)[C@]1(C)N2O, barrier 71.4 ± 0.6 kcal/mol   ΔE 14.1 ± 0.6 kcal/mol
* CC(=C=O)C(C)(C)NO, barrier 74.9 ± 0.7 kcal/mol   ΔE -8.1 ± 0.6 kcal/mol
* CC(=N/O)/C(C)=C(\C)O, barrier 80.5 ± 0.6 kcal/mol   ΔE -18.4 ± 0.6 kcal/mol

Start: CN1CN[C@@H](N)S[C@@H]1N
* CN(C/N=C/N)C(N)S, barrier 28.8 ± 0.6 kcal/mol   ΔE 4.9 ± 0.6 kcal/mol
* CN(C=N)CNC(N)S, barrier 31.5 ± 0.7 kcal/mol   ΔE 2.0 ± 0.7 kcal/mol
* CN(CNC=N)C(N)S, barrier 40.0 ± 0.6 kcal/mol   ΔE 6.1 ± 0.7 kcal/mol
* CNCNC(N)SC=N, barrier 66.8 ± 0.6 kcal/mol   ΔE 8.9 ± 0.6 kcal/mol

Start: C=C1CC[C@@](C)(N)[C@@H]1[SiH3]
* CC(=N)CC/C(C)=C\[SiH3], barrier 51.2 ± 0.7 kcal/mol   ΔE 7.3 ± 0.6 kcal/mol
* C[C@@]12CC[C@@](C)(N)[C@@H]1[SiH2]2, barrier 57.5 ± 0.6 kcal/mol   ΔE 7.9 ± 0.6 kcal/mol
* C=C1CCC(=C)C1[SiH3].N, barrier 72.7 ± 0.6 kcal/mol   ΔE 15.7 ± 0.6 kcal/mol
* C.C=C1CCC(=N)C1[SiH3], barrier 85.5 ± 2.1 kcal/mol   ΔE 12.2 ± 0.6 kcal/mol
* C[C@@]1(N)[C@H]2C[C@@]2(C)[C@H]1[SiH3], barrier 87.9 ± 2.1 kcal/mol   ΔE 26.4 ± 0.6 kcal/mol
* C=C(C[SiH3])CCC(C)=N, barrier 92.0 ± 0.6 kcal/mol   ΔE 9.3 ± 0.6 kcal/mol
* C=C(CC)C([SiH3])C(C)=N, barrier 97.0 ± 0.6 kcal/mol   ΔE 7.7 ± 0.6 kcal/mol
* C[C@]12CC[C@](N)(C1)[C@@H]2[SiH3], barrier 99.4 ± 0.6 kcal/mol   ΔE 7.7 ± 0.6 kcal/mol

Start: CCC(=C=N)CC(C)CC
* CC[C@@]1(C)C[C@]1(C=N)CC, barrier 58.4 ± 0.7 kcal/mol   ΔE -0.9 ± 0.7 kcal/mol
* CC[C@@H]1CC(=N)[C@@H](CC)C1, barrier 76.7 ± 0.7 kcal/mol   ΔE -25.3 ± 0.7 kcal/mol

Start: CC(=O)[SiH2]N
* C[SiH2]N.[C-]#[O+], barrier 47.1 ± 0.4 kcal/mol   ΔE -4.5 ± 0.4 kcal/mol
* C/C(O)=[SiH]\N, barrier 59.5 ± 0.4 kcal/mol   ΔE 28.8 ± 0.3 kcal/mol
* CC1(O)N[SiH2]1, barrier 60.1 ± 0.4 kcal/mol   ΔE 29.3 ± 0.4 kcal/mol
* C=C(O)[SiH2]N, barrier 66.5 ± 0.4 kcal/mol   ΔE 5.3 ± 0.3 kcal/mol

Start: C/[O+]=C(\O)CN
* COC(=O)C[NH3+], barrier 0.3 ± 0.4 kcal/mol   ΔE -9.5 ± 0.4 kcal/mol
* COC(O)C=[NH2+], barrier 45.9 ± 0.4 kcal/mol   ΔE 15.0 ± 0.4 kcal/mol

Start: CCC[C@@]1(C)C=C[C@@H]1CS
* CCC/C(C)=C/C=C/CS, barrier 34.8 ± 0.7 kcal/mol   ΔE -13.3 ± 0.7 kcal/mol
* CCC[C@@]1(C)C[C@@H]2SC[C@@H]21, barrier 49.7 ± 2.1 kcal/mol   ΔE -6.0 ± 0.7 kcal/mol
* CCC[C@]1(C)[C@H]2CS[C@@H]1C2, barrier 53.5 ± 2.1 kcal/mol   ΔE -13.8 ± 0.7 kcal/mol
* C=C1C=CC1(C)CCC.S, barrier 76.6 ± 0.7 kcal/mol   ΔE 18.6 ± 0.7 kcal/mol
* C[C@@H]1C[C@@]2(C)C[C@@H]1[C@@H]2CS, barrier 101.5 ± 0.7 kcal/mol   ΔE -15.2 ± 0.7 kcal/mol

Start: C/N=C/[C@@H]1[C@H]2C(=S)N2ON1Cl
* C/N=C/C=C/N=C=S.O=NCl, barrier 0.4 ± 0.8 kcal/mol   ΔE -63.1 ± 0.8 kcal/mol